[4+2] cycloaddition, calculated (gas phase, no zero-point energy; relative to separate molecules; closed-shell steps only; machine-learned potential, ±4 kJ/mol)

(barrier, reaction energy; kJ/mol)
- C=C1CN1CS.O=c1ncoo1 → SCN1C[C@]12COC1=N[C@@H]2OO1: 267, 180
- C/C=N\C#CBr.O=C=C1SC1Br → C[C@H]1N=C=C(Br)C(=O)[C@]12S[C@H]2Br: 81, -200
- C#CC(=O)CF.C=CCC(=S)S → C=CCC1(S)OC(CF)=C=CS1: 78, 1
- C=CC(=C)C#N.PC1=CCN=C1 → N#CC1=CC[C@]2(P)C=NC[C@@H]2C1: 75, -156
- C/C=N\C#CBr.O=C=C1SC1Br → C[C@H]1N=C=C(Br)C(=O)[C@@]12S[C@@H]2Br: 75, -205
- C#CC(=O)CF.C=CCC(=S)S → FCC1=C=CC(CC(=S)S)CO1: 133, -22